Calculated reactions (gas phase, electronic energies; products apart; from a machine-learned potential, ±3 kJ/mol)

C[C@@H]1CC[C@@:1]2([OH:2])CC[N:3]12 → CC1CC[C:1](=[O:2])CC[NH:3]1 (rearrangement): broken C1-N3, O2-H4; formed N3-H4; reaction energy -54 kJ/mol, barrier 160 kJ/mol

C[C@@H]1C[CH2:1][C@@:2]2([OH:3])CCN12 → CC1C[CH:1]=[C:2]2CCN12.[OH2:3] (loss of water): broken C1-H4, C2-O3; formed O3-H4; reaction energy +109 kJ/mol, barrier 245 kJ/mol

C[C@@H]1CC[C@:1]2([OH:2])N1C[CH2:3]2 → CC1CC[C:1]2=[CH:3]CN12.[OH2:2] (loss of water): broken C1-O2, C3-H4; formed O2-H4; reaction energy +130 kJ/mol, barrier 255 kJ/mol

C[C@@H]1C[CH2:1][C@@:2]2([OH:3])CCN12 → CC(C[CH3:1])N1CC[C:2]1=[O:3] (rearrangement): broken C1-C2, O3-H4; formed C1-H4; reaction energy -45 kJ/mol, barrier 324 kJ/mol